Isomers by computed energy, eV (gas phase, electronic energies; best shapes found; ±0.02 eV)

C[C@@H]1C[C@]2(N)C[C@@]1(Cl)CS2  0.00
CC(C)C1(Cl)CSC(=N)C1  0.21
C[C@@H]1CC(=N)C[C@@]1(Cl)CS  0.38
CC(C)C(Cl)(CS)CC#N  0.49

CC1=C(P)CC(S)O1  0.00
CC(=O)C(P)CC=S  0.01
C/C(S)=C(\P)CC=O  0.22
C/C(O)=C(\P)CC=S  0.42
C/C(P)=C(/C)OC=S  0.43

C=C(C#CCC)C(F)Cl  0.00
CC(=C=C1CC1)C(F)Cl  0.71
CC/C=C1C=C/1C(F)Cl  1.24

CC(Br)CC#N  0.00
BrCCC1=NC1  1.81
CC1N=C1CBr  1.81
CC(Br)C1=NC1  1.81

C=CC1=CC=NC1  0.00
C=CC1=CN=CC1  0.07
[C-]#[N+]C1C/C1=C/C  1.86
C=C[C@@]12C=N[C@@H]1C2  2.19

O=C1N=CC(P)(CO)O1  0.00
O=C(O)/N=C\C(P)=C\O  0.08
O=C(O)/N=C\C(=P)CO  0.43